Easiest reactions found, calculated (gas phase, no zero-point energy; reactants and products apart; closed-shell steps only; machine-learned potential)

**C#N.CC(=O)CC1=CCC1**

| product | reaction energy (kcal/mol) | barrier (kcal/mol) | kind |
|---|---|---|---|
| CC(=O)CC1=CCC1C=N | -11 ± 1 | 37 ± 1 | addition |
| CC(=O)CC1(C=N)C=CC1 | -11 ± 1 | 38 ± 1 | addition |
| C=NC1CC/C1=C\C(C)=O | -7 ± 1 | 41 ± 1 | addition |
| C=NC1(CC(C)=O)C=CC1 | -1 ± 1 | 44 ± 1 | addition |


**CN(C)c1ncccc1C(N)=O**

| product | reaction energy (kcal/mol) | barrier (kcal/mol) | kind |
|---|---|---|---|
| CN(C)c1ncccc1C(=N)O | 13 ± 1 | 46 ± 1 | [1,3] hydrogen shift |
| C/N=C1\N=CC=C\C1=C(/N)OC | 45 ± 1 | 85 ± 1 | [1,5] shift of a group |
| CN(C)c1ccccn1.N=C=O | 17 ± 1 | 85 ± 1 | loss of isocyanic acid |


**C#CCC1=CCC1.C=[N+](C)[O-]**

| product | reaction energy (kcal/mol) | barrier (kcal/mol) | kind |
|---|---|---|---|
| C#CC[C@@]12CC[C@@H]1CN(C)O2 | -40 ± 1 | 12 ± 1 | [3+2] cycloaddition |


**CC(=O)NC1=CCC1.O=COO**

| product | reaction energy (kcal/mol) | barrier (kcal/mol) | kind |
|---|---|---|---|
| CC(=O)N[C@@]12CC[C@@H]1O2.O=CO | -49 ± 1 | 10 ± 1 |  |
| CC(=O)[NH+]([O-])C1=CCC1.O=CO | 10 ± 1 | 27 ± 1 |  |
| CC(=O)/N=C1/CCC1OCOO | 9 ± 1 | 71 ± 1 | addition |


**CCC(ON)OCBr**

| product | reaction energy (kcal/mol) | barrier (kcal/mol) | kind |
|---|---|---|---|
| C/C=C\OCBr.NO | 28 ± 1 | 67 ± 1 |  |
| C/C=C/OCBr.NO | 25 ± 1 | 68 ± 1 |  |


**C[C@@]1([C@H]2C[C@H](Cl)S2)CNO1**

| product | reaction energy (kcal/mol) | barrier (kcal/mol) | kind |
|---|---|---|---|
| C=N.CC(=O)[C@H]1C[C@H](Cl)S1 | -30 ± 1 | 43 ± 2 | retro-[2+2] cycloaddition |


**CN=[N+]=[N-].FC(F)(F)c1ccc(C2=CCC2)cc1**

| product | reaction energy (kcal/mol) | barrier (kcal/mol) | kind |
|---|---|---|---|
| CN1N=N[C@@H]2C(C3=CCC3)=CC=C(C(F)(F)F)[C@@H]21 | 3 ± 1 | 33 ± 1 | [3+2] cycloaddition |


**C=C=C(S)C=C.NC1(N)CCO1**

| product | reaction energy (kcal/mol) | barrier (kcal/mol) | kind |
|---|---|---|---|
| C=C[C-](S)C(=C)[NH2+]C1(N)CCO1 | 11 ± 1 | 30 ± 1 | addition |


**Cc1ncccc1CO**

| product | reaction energy (kcal/mol) | barrier (kcal/mol) | kind |
|---|---|---|---|
| C=c1cccnc1=C.O | 36 ± 1 | 73 ± 1 | loss of water |
| C=C1N=CCC=C1CO | 28 ± 1 | 87 ± 1 | [1,5] hydrogen shift |
| C[C@@H]1N=CC=C[C@]12CO2 | 43 ± 1 | 87 ± 1 |  |
| C=O.Cc1ccccn1 | 19 ± 1 | 90 ± 1 | loss of formaldehyde |
| C=C1C=CC(O)N=C1C | 21 ± 1 | 98 ± 1 | [1,5] shift of a group |


**C[C@@]1(S)C2=CCC[C@@H]1NC2**

| product | reaction energy (kcal/mol) | barrier (kcal/mol) | kind |
|---|---|---|---|
| CC(=S)C1CCC=CCN1 | -22 ± 1 | 43 ± 1 |  |
| C=CNC/C(C=C)=C(/C)S | -10 ± 1 | 43 ± 1 |  |
| CC1(S)C=CCC=C1CN | -32 ± 1 | 86 ± 1 |  |
| CC/C=C1/CN=CC1(C)S | -29 ± 1 | 96 ± 1 |  |


**c1ccc(Cc2cccnc2)cc1**

| product | reaction energy (kcal/mol) | barrier (kcal/mol) | kind |
|---|---|---|---|
| C1=CC2C=C(C1)Cc1cnccc12 | 62 ± 1 | 105 ± 1 |  |


**NC1=CCC1.O**

| product | reaction energy (kcal/mol) | barrier (kcal/mol) | kind |
|---|---|---|---|
| NC1(O)CCC1 | -18 ± 1 | 43 ± 1 | addition |
| N[C@@H]1CC[C@H]1O | -13 ± 1 | 64 ± 1 | addition |
| N/C=C/CCO | -17 ± 1 | 82 ± 2 |  |